Calculated barriers (gas phase, electronic energies; relative to separate molecules; closed-shell steps only; machine-learned potential)

{
 "reactant": "C=C[SiH](N)OC",
 "reactions_kcal_mol": [
  {
   "product": "C=C.CO[SiH]=N",
   "barrier": 75.6,
   "error": 0.5,
   "type": "loss of ethylene"
  },
  {
   "product": "C=C[SiH2]N.C=O",
   "barrier": 77.2,
   "error": 0.4,
   "type": "loss of formaldehyde"
  },
  {
   "product": "C=C.CO[Si-]=[NH2+]",
   "barrier": 77.8,
   "error": 2.0,
   "type": "loss of ethylene"
  },
  {
   "product": "CO[Si@@H]1N[C@@H]1C",
   "barrier": 81.9,
   "error": 0.4
  },
  {
   "product": "C.C=C[Si](N)=O",
   "barrier": 84.6,
   "error": 0.4,
   "type": "loss of methane"
  },
  {
   "product": "C=C=[Si](N)OC.[H][H]",
   "barrier": 90.2,
   "error": 0.4,
   "type": "loss of hydrogen"
  },
  {
   "product": "N[SiH]1CCCO1",
   "barrier": 96.8,
   "error": 0.4
  }
 ]
}

---

{
 "reactant": "O=C1CCCC([SiH3])C1=O",
 "reactions_kcal_mol": [
  {
   "product": "O=C1CCCC=C1O[SiH3]",
   "barrier": 49.4,
   "error": 0.7,
   "type": "[1,3] shift of a group"
  },
  {
   "product": "O=C1CCCC([SiH3])=C1O",
   "barrier": 60.0,
   "error": 0.6,
   "type": "[1,3] hydrogen shift"
  },
  {
   "product": "O=C1C(O)=CCCC1[SiH3]",
   "barrier": 68.7,
   "error": 0.6,
   "type": "[1,3] hydrogen shift"
  },
  {
   "product": "O=CC(=O)CC/C=C/[SiH3]",
   "barrier": 73.0,
   "error": 0.6
  },
  {
   "product": "C=CC([SiH3])C(=O)C(=C)O",
   "barrier": 73.3,
   "error": 0.7
  }
 ]
}

---

{
 "reactant": "SON1CSO1",
 "reactions_kcal_mol": [
  {
   "product": "O=S1CN1OS",
   "barrier": 14.3,
   "error": 2.0,
   "type": "[1,2] shift of a group"
  },
  {
   "product": "O=NC[S-].O=[SH+]",
   "barrier": 17.0,
   "error": 2.0
  },
  {
   "product": "C=[N+](O[S-])OS",
   "barrier": 37.2,
   "error": 2.0,
   "type": "ring opening"
  }
 ]
}

---

{
 "reactant": "CN1N=C(C#N)CC1N",
 "reactions_kcal_mol": [
  {
   "product": "C/N=N/[C@@]1(C#N)C[C@@H]1N",
   "barrier": 51.2,
   "error": 0.7,
   "type": "[1,3] shift of a group"
  },
  {
   "product": "C/N=N/C(C#N)CC=N",
   "barrier": 51.9,
   "error": 0.6
  },
  {
   "product": "C=C(C#N)[N-]N(C)C=[NH2+]",
   "barrier": 55.3,
   "error": 0.7,
   "type": "ring opening"
  },
  {
   "product": "Cn1ccc(C#N)n1.N",
   "barrier": 57.5,
   "error": 0.7,
   "type": "loss of ammonia"
  },
  {
   "product": "CN/N=C(/C#N)CC=N",
   "barrier": 71.6,
   "error": 2.1
  },
  {
   "product": "CN1N[C@@]2(C#N)C[C@@H]1N2",
   "barrier": 97.2,
   "error": 0.6
  },
  {
   "product": "C/C(C#N)=N\\N(C)C=N",
   "barrier": 103.0,
   "error": 0.6
  }
 ]
}

---

{
 "reactant": "O=CC1=C(OCC(=O)Br)C1",
 "reactions_kcal_mol": [
  {
   "product": "C=C(Br)OC(=O)C(=C)C=O",
   "barrier": 49.5,
   "error": 2.1
  },
  {
   "product": "CC(=C=C=O)OCC(=O)Br",
   "barrier": 51.0,
   "error": 2.1
  },
  {
   "product": "Br.O=C=COC1=C(C=O)C1",
   "barrier": 53.1,
   "error": 0.8,
   "type": "loss of hydrogen bromide"
  },
  {
   "product": "O=C(Br)COC1=CC/1=C\\O",
   "barrier": 56.0,
   "error": 0.7,
   "type": "[1,5] hydrogen shift"
  },
  {
   "product": "O=CC1=C(O/C=C(/O)Br)C1",
   "barrier": 76.7,
   "error": 0.7,
   "type": "[1,3] hydrogen shift"
  }
 ]
}

---

{
 "reactant": "C/C(O)=C/CP.OC1=COO1",
 "reactions_kcal_mol": [
  {
   "product": "C[C@@](O)(CCP)[C@@H]1OOC1=O",
   "barrier": 13.7,
   "error": 0.8,
   "type": "addition"
  }
 ]
}

---

{
 "reactant": "C=C(CC)C(=S)N(C)C=O",
 "reactions_kcal_mol": [
  {
   "product": "CCC1=C([S-])[N+](C)=COC1",
   "barrier": 33.3,
   "error": 0.7,
   "type": "ring closure (ring of 6)"
  },
  {
   "product": "CCC(C)=C=S.CN=C=O",
   "barrier": 58.1,
   "error": 0.7
  },
  {
   "product": "C=[N+](C=O)/C([S-])=C(\\C)CC",
   "barrier": 67.4,
   "error": 2.2,
   "type": "[1,5] hydrogen shift"
  },
  {
   "product": "C/C=C1\\COCN(C)C1=S",
   "barrier": 71.5,
   "error": 0.7
  },
  {
   "product": "CN(C=O)C(=S)C1(C)CC1",
   "barrier": 74.9,
   "error": 2.1
  },
  {
   "product": "CCC12CC3O[S+]1[C-]2N3C",
   "barrier": 91.5,
   "error": 0.7
  }
 ]
}

---

{
 "reactant": "COC(S)N=S.N=CC(=O)OSN=O",
 "reactions_kcal_mol": [
  {
   "product": "COC(N=S=S)SN=O.N=CC(=O)O",
   "barrier": 43.1,
   "error": 2.2
  }
 ]
}